Reactions found by calculation (gas phase, no zero-point energy; reactants and products apart; closed-shell steps only; machine-learned potential)

reactant: CC[C:1]1(N)C(N)=C[PH:2]1
product: CC/[C:1](N)=C(/N)C=[PH:2]
bonds: broken C1-P2
reaction energy: -2.6 ± 0.6 kcal/mol
barrier: 19.1 ± 0.6 kcal/mol

reactant: C[CH2:1][C:2]1([NH2:3])C(N)=C[PH:4]1
product: C/[CH:1]=[C:2](\C(N)=C/[PH2:4])[NH2:3]
bonds: broken C1-H5, C2-P4, N3-H6; formed N3-H5, P4-H6
reaction energy: 3.2 ± 0.6 kcal/mol
barrier: 73.3 ± 0.6 kcal/mol

reactant: CCC1(N)P[CH:1]=C1[NH2:2]
product: CCC1(N)P[CH2:1]C1=[NH:2]
bonds: broken N2-H3; formed C1-H3
reaction energy: -1.5 ± 0.6 kcal/mol
barrier: 75.8 ± 0.6 kcal/mol

reactant: CC[C:1]1(N)PC=[C:2]1[NH2:3]
product: CC[CH:1](N)PC=[C:2]=[NH:3]
bonds: broken C1-C2, N3-H4; formed C1-H4
reaction energy: 11.8 ± 0.6 kcal/mol
barrier: 81.6 ± 2.1 kcal/mol

reactant: CCC1(N)[PH:1]C=[C:2]1N
product: CC[C@]1(N)[P:1]=C[C@H:2]1N
bonds: broken P1-H3; formed C2-H3
reaction energy: 8.4 ± 0.6 kcal/mol
barrier: 92.9 ± 2.1 kcal/mol

reactant: C[C@H](CS)[C@@H:4](C)[O:3][CH2:2]C#[CH:1]
product: C(=[CH2:1])=[CH2:2].CC(CS)[C:4](C)=[O:3]
bonds: broken C2-O3, C4-H5; formed C1-H5
reaction energy: -5.2 ± 0.7 kcal/mol
barrier: 45.3 ± 0.7 kcal/mol

reactant: C#CC[O:1][C@@H:2]([C@H](C)CS)[CH3:3]
product: C#CC[OH:1].CC(CS)[CH:2]=[CH2:3]
bonds: broken O1-C2, C3-H4; formed O1-H4
reaction energy: 17.3 ± 0.7 kcal/mol
barrier: 66.4 ± 0.7 kcal/mol

reactant: C[C@H](CS)[C@H](OC[C:2]#[CH:1])[CH3:3]
product: C[C@H](CS)[C@@H]1OC[C:2](=[CH2:1])[CH2:3]1
bonds: broken C3-H4; formed C1-H4, C2-C3
reaction energy: -32.5 ± 0.7 kcal/mol
barrier: 78.6 ± 0.7 kcal/mol

reactant: C#CCO[C@H](C)[C@H:1](C)[CH2:2][SH:3]
product: C#CCOC(C)[CH2:1]C.[CH2:2]=[S:3]
bonds: broken C1-C2, S3-H4; formed C1-H4
reaction energy: 26.9 ± 0.7 kcal/mol
barrier: 81.5 ± 0.7 kcal/mol

reactant: C#C[CH2:1][O:2][C@@H:3](C)[C@@H](C)CS
product: C#C[CH:1]=[O:2].CC(CS)[CH2:3]C
bonds: broken C1-H4, O2-C3; formed C3-H4
reaction energy: 8.5 ± 0.7 kcal/mol
barrier: 92.4 ± 2.1 kcal/mol

reactant: C[C@H]1C(=N)[C@H]1[NH2:1].Cl[CH:3]=[O:2]
product: C[C@H]1C(=N)[C@H]1[NH:1][C@H:3](Cl)[OH:2]
bonds: broken N1-H4; formed N1-C3, H4-O2
reaction energy: -13.6 ± 0.6 kcal/mol
barrier: 29.9 ± 0.7 kcal/mol

reactant: C[C:1]1([Cl:2])OCC=N[NH:3]1
product: C[C:1]1=[N:3]N=CCO1.[ClH:2]
bonds: broken C1-Cl2, N3-H4; formed Cl2-H4
reaction energy: 14.6 ± 0.6 kcal/mol
barrier: 20.2 ± 0.6 kcal/mol

reactant: CC1(Cl)N[N:1]=[CH:2]CO1
product: CC1(Cl)N[NH:1][C:2]CO1
bonds: broken C2-H3; formed N1-H3
reaction energy: 38.7 ± 0.6 kcal/mol
barrier: 78.9 ± 0.6 kcal/mol

reactant: F[C@]12NC[C@H:4]1[O:5]2.N[C:2](F)([NH2:1])[OH:3]
product: F[C@]1([OH:5])NC[C@H:4]1[NH2:1].N[C:2](F)=[O:3]
bonds: broken N1-C2, O3-H6, C4-O5; formed N1-C4, H6-O5
reaction energy: -48.5 ± 0.8 kcal/mol
barrier: 26.4 ± 0.8 kcal/mol

reactant: CCC1=C[CH2:1][CH2:2][O:3][CH:4]1C
product: CC/C(C=[CH2:1])=[CH:4]/C.[CH2:2]=[O:3]
bonds: broken C1-C2, O3-C4
reaction energy: 32.1 ± 0.4 kcal/mol
barrier: 59.8 ± 0.4 kcal/mol

reactant: CCC1=C[CH2:1][CH2:2][O:3]C1C
product: CC/C(=C/[CH:1]=[CH2:2])C(C)[OH:3]
bonds: broken C1-H4, C2-O3; formed O3-H4
reaction energy: 10.7 ± 0.4 kcal/mol
barrier: 75.5 ± 0.4 kcal/mol

reactant: CCC1=CC[CH2:1][O:2][CH:3]1C
product: CCC(=CC[CH:1]=[O:2])[CH2:3]C
bonds: broken C1-H4, O2-C3; formed C3-H4
reaction energy: 4.2 ± 0.4 kcal/mol
barrier: 93.0 ± 2.0 kcal/mol

reactant: CCC1=CC[CH2:1][O:2][CH:3]1C
product: CC/C(=C/C[CH3:1])[C:3](C)=[O:2]
bonds: broken C1-O2, C3-H4; formed C1-H4
reaction energy: -2.1 ± 0.4 kcal/mol
barrier: 94.9 ± 2.0 kcal/mol